Isomers by computed energy, kJ/mol (gas phase, electronic energies; best shapes found; from a machine-learned potential)

C1C[C@@H]2NCN[C@@H]2C1 < CCCC1C=NCN1 < C=N[C@@H]1CCC[C@@H]1N < C1=N/CNCCCC/1
0, 33 ± 2, 40 ± 2, 115 ± 2

C=C1C(N)=COC1C < C=C1C(=N)COC1C < C=C(C#N)C(C)OC < C=CC(C)OCC#N < CC1OCC2=C1CN2
0, 7 ± 2, 13 ± 2, 25 ± 2, 164 ± 2

COCC(=N)CF < COCC1(F)CN1 < COC/C(C)=N\F < C=C(COC)NF
0, 55 ± 2, 138 ± 2, 199 ± 2

COC(=O)C(N)C(C)C < CO[C@@]1(O)C[C@H](C)[C@@H]1N < CO[C@@]1(O)N[C@H]1C(C)C
0, 109 ± 3, 154 ± 3

[CH2+]/C(C)=C/CCC < [CH2+][C@@]1(C)C[C@@H]1CC < C=C(C)CC[CH+]C
0, 3 ± 1, 51 ± 1

NC[SiH]1CC=NC=C1O < NC[SiH]1CC=NCC1=O < O[C@@H]1C=N[C@@H]2C[Si@H]1CN2 < NC[Si@@H]1C=CN=C[C@@H]1O < NC[Si]1=C(O)C=NCC1 < NC[Si@@]12C[C@@H]1N=C[C@H]2O ≈ N[C@@H]1[Si@H]2CCN=C[C@@]12O < NCC1C[SiH]=C(O)C=N1 < NC[Si]1=C(O)[CH-][NH+]=CC1
0, 2 ± 3, 31 ± 3, 52 ± 3, 98 ± 3, 119 ± 3, 119 ± 3, 123 ± 3, 141 ± 3